Loss of acetaldehyde, calculated reaction energy (electronic energies, gas phase; products apart; closed-shell steps only; machine-learned potential)

reaction energy in eV
- C=CCC(=N)OC=C → C=CCC#N.CC=O: -0.04 ± 0.02
- C=COC(C)(Br)C=O → C=C(Br)C=O.CC=O: 0.34 ± 0.02
- CC(O)NN(C)CF → CC=O.CN(N)CF: 0.59 ± 0.02
- CCOC(=C=O)/N=C1\CN1C → CC=O.CN1CC1N=C=C=O: 0.66 ± 0.04
- C/C(=C(\N)O)[C@@H](C)[C@@H](C)O → C/C=C(/C)C(N)O.CC=O: 0.98 ± 0.03
- C=COC(C)(Br)C=O → CC(Br)=C=O.CC=O: 0.52 ± 0.02
- CC(O)CN(C)C(=N)CN → CC=O.CN(C)C(=N)CN: 0.66 ± 0.03
- CCOCCCCl → CC=O.CCCCl: 0.18 ± 0.02
- CC(O)C(N)=C=C=N → CC=O.N=C=C=CN: 0.81 ± 0.02
- C/C(=C(\N)O)[C@@H](C)[C@@H](C)O → CC/C(C)=C(/N)O.CC=O: 0.79 ± 0.03
- CCC[C@@H](O)[C@@H](C)O → CC=O.CCCCO: 0.79 ± 0.01
- C[C@@H](O)C(=O)[Si@](C)(N)CO → CC=O.C[Si](N)(C=O)CO: 1.04 ± 0.03